Calculated reactions, lowest barriers found (gas phase, electronic energies; products apart)

Reactions of [O-]C1=CC[NH+]=C1Cl
→ C=CC(=O)C(=N)Cl: activation energy 0.95 ± 0.02 eV   energy change -0.67 ± 0.02 eV
→ O=C1CCN=C1Cl: activation energy 3.11 ± 0.09 eV   energy change -1.24 ± 0.02 eV

---

Reactions of OCC1=NCC(S)O1
→ O=C(CO)NCC=S: activation energy 1.86 ± 0.02 eV   energy change -0.20 ± 0.02 eV
→ S[C@H]1CN[C@]2(CO2)O1: activation energy 2.00 ± 0.02 eV   energy change +1.03 ± 0.02 eV
→ OC/C(O)=N/CC=S: activation energy 2.01 ± 0.02 eV   energy change +0.46 ± 0.02 eV
→ C=O.[C-]#[N+]CC(O)S: activation energy 2.59 ± 0.02 eV   energy change +1.84 ± 0.03 eV
→ OCc1ncco1.S: activation energy 2.74 ± 0.02 eV   energy change +0.36 ± 0.02 eV
→ O/C=C1/NCC(S)O1: activation energy 3.43 ± 0.02 eV   energy change +0.70 ± 0.02 eV
→ C/N=C(/CO)OC=S: activation energy 3.44 ± 0.02 eV   energy change +0.82 ± 0.03 eV